Calculated reactions (electronic energies, gas phase; products apart; closed-shell steps only; from a machine-learned potential, ±2 kJ/mol)

O=S(OC[C:3](O)=[O:4])([CH3:1])=[O:2] → O=S1(=[CH2:1])OC[C:3](O)([OH:4])[O:2]1 (rearrangement): broken C1-H5; formed O2-C3, O4-H5; activation energy 247 kJ/mol   ΔE = 216 kJ/mol

CS(=O)(=O)O[CH2:1]C(O)=[O:2] → CS(=O)(=O)O[CH:1]=C(O)[OH:2] (rearrangement): broken C1-H3; formed O2-H3; activation energy 262 kJ/mol   ΔE = 86 kJ/mol

C[S:2](=O)(O[CH2:1]C(=O)O)=[O:3] → C[S:2]1(=O)([OH:3])O[CH:1]1C(=O)O (rearrangement): broken C1-H4; formed C1-S2, O3-H4; activation energy 286 kJ/mol   ΔE = 256 kJ/mol

O=C(O)COS(=O)([CH3:1])=[O:2] → O=C(O)COS(=O)(=[CH2:1])[OH:2] ([1,3] hydrogen shift): broken C1-H3; formed O2-H3; activation energy 292 kJ/mol   ΔE = 206 kJ/mol

CS(=O)(=O)O[CH2:1][C:2](=O)[OH:3] → CS(=O)(=O)O[CH3:1].O=[C:2]=[O:3] (loss of carbon dioxide): broken C1-C2, O3-H4; formed C1-H4; activation energy 329 kJ/mol   ΔE = -35 kJ/mol

C[S:2](=O)(O[CH2:1]C(O)=[O:4])=[O:3] → C[S:2]1(=O)([OH:3])O[CH:1]=C(O)[O:4]1 (rearrangement): broken C1-H5; formed S2-O4, O3-H5; activation energy 347 kJ/mol   ΔE = 299 kJ/mol


C[S:1](=O)(OCC[OH:3])=[O:2] → C[S:1]1(=O)([OH:2])OCC[O:3]1 (rearrangement): broken O3-H4; formed S1-O3, O2-H4; activation energy 203 kJ/mol   ΔE = 176 kJ/mol

CS(=O)(=O)[O:2][CH2:1][CH2:3]O → CS(=O)(=O)[OH:2].O[CH:3]=[CH2:1] (fragmentation): broken C1-O2, C3-H4; formed O2-H4; activation energy 269 kJ/mol   ΔE = 56 kJ/mol

O=S(OCCO)([CH3:1])=[O:2] → O=S(OCCO)(=[CH2:1])[OH:2] ([1,3] hydrogen shift): broken C1-H3; formed O2-H3; activation energy 300 kJ/mol   ΔE = 198 kJ/mol

CS(=O)(=O)O[CH2:1][CH2:2][OH:3] → CS(=O)(=O)O[CH:1]=[CH2:2].[OH2:3] (loss of water): broken C1-H4, C2-O3; formed O3-H4; activation energy 331 kJ/mol   ΔE = 65 kJ/mol

CS(=O)(=O)O[CH2:1][CH2:2][OH:3] → CS(=O)(=O)O[CH3:1].[CH2:2]=[O:3] (loss of formaldehyde): broken C1-C2, O3-H4; formed C1-H4; activation energy 423 kJ/mol   ΔE = 94 kJ/mol


CS(=O)([O:2][CH2:1][OH:4])=[O:3] → CS(=O)(=[O:2])[OH:3].[CH2:1]=[O:4] (loss of formaldehyde): broken C1-O2, O4-H5; formed O3-H5; activation energy 83 kJ/mol   ΔE = 71 kJ/mol

O=S(OCO)([CH3:1])=[O:2] → O=S(OCO)(=[CH2:1])[OH:2] ([1,3] hydrogen shift): broken C1-H3; formed O2-H3; activation energy 290 kJ/mol   ΔE = 202 kJ/mol